Calculated reaction path (gas phase, electronic energies; ±2 kJ/mol)

[BH3-]/[NH+]=C/CN(C)C → BNCCN(C)C ([1,3] hydrogen shift)

20
reactant, positions in Å
C 0.543 0.877 -0.256
C -0.856 0.396 -0.060
N 1.197 0.765 -1.341
N -0.964 -0.362 1.169
C -0.225 -1.612 1.078
C -2.359 -0.622 1.483
H 1.047 1.358 0.575
H -1.503 1.272 0.022
H -1.181 -0.177 -0.946
H 0.704 0.299 -2.096
H -0.625 -2.272 0.294
H -0.280 -2.131 2.031
H 0.824 -1.415 0.860
H -2.421 -1.152 2.431
H -2.852 -1.232 0.712
H -2.896 0.320 1.577
B 2.674 1.246 -1.646
H 2.578 2.030 -2.563
H 3.087 1.737 -0.622
H 3.264 0.245 -1.984

20
transition state, 113 kJ/mol above the reactant
C 1.076 0.385 -0.210
C -0.419 0.227 -0.228
N 1.921 -0.224 -1.003
N -0.880 -0.231 1.068
C -0.434 -1.590 1.331
C -2.329 -0.151 1.143
H 1.489 0.891 0.656
H -0.866 1.200 -0.432
H -0.703 -0.455 -1.048
H 1.427 -0.737 -1.729
H -0.830 -2.306 0.595
H -0.767 -1.892 2.322
H 0.654 -1.641 1.308
H -2.656 -0.461 2.134
H -2.822 -0.797 0.400
H -2.650 0.876 0.978
B 2.163 1.389 -1.555
H 1.219 2.076 -1.156
H 3.206 1.776 -1.130
H 1.961 1.229 -2.724

20
product, -114 kJ/mol relative to the reactant
C 0.989 0.992 0.090
C -0.519 0.753 0.073
N 1.741 0.157 -0.832
N -0.974 -0.222 1.057
C -0.400 -1.535 0.834
C -2.422 -0.304 1.027
H 1.350 0.860 1.112
H -1.024 1.692 0.306
H -0.819 0.463 -0.948
H 1.676 -0.831 -0.652
H -0.582 -1.909 -0.186
H -0.836 -2.241 1.538
H 0.674 -1.517 1.018
H -2.763 -1.003 1.788
H -2.804 -0.641 0.051
H -2.850 0.674 1.242
B 2.500 0.597 -1.904
H 1.189 2.022 -0.199
H 2.570 1.769 -2.116
H 3.060 -0.210 -2.579

Changing bonds at start, saddle and product (Å; atoms numbered as listed): B17-H18 1.21, 1.23, 2.58; C1-H18 3.28, 1.94, 1.09